Easiest reactions found, calculated (electronic energies, gas phase; reactants and products apart; closed-shell steps only; from a machine-learned potential)

reaction, barrier, reaction energy (kcal/mol)
C=C(O)C1=C(C)OC(Cl)C[SiH2]1 >> C=C1OC(Cl)C[SiH2]/C1=C(/C)O  42.9 ± 0.8  2.8 ± 0.8
C=C(O)C1=C(C)OC(Cl)C[SiH2]1 >> CC(=O)C1=C(C)OC(Cl)C[SiH2]1  53.9 ± 0.8  -12.2 ± 0.8
COC#CPC >> CPC(C)=C=O  46.0 ± 2.0  -40.5 ± 0.4
COC#CPC >> C[PH]#CC(C)=O  59.8 ± 0.5  3.4 ± 0.4
COC#CPC >> COC=C=PC  61.0 ± 0.4  -9.9 ± 0.4
CNC1CCC(C)(C)CO1 >> CNCC(C)(C)CCC=O  71.5 ± 0.7  7.1 ± 0.7
CNC1CCC(C)(C)CO1 >> CNC(=O)CCC(C)(C)C  94.0 ± 2.1  -19.0 ± 0.7
CNC1CCC(C)(C)CO1 >> CCC(C)(C)CO/C=N/C  100.3 ± 0.7  6.0 ± 0.7
CNC1CCC(C)(C)CO1 >> CCC(C)(C)CO/C=N\C  100.9 ± 0.7  10.8 ± 0.7
CNC1CCC(C)(C)CO1 >> C/N=C/CCC(C)C.C=O  119.7 ± 0.7  30.2 ± 0.7
CC/C([SiH2]O)=C1\CNC1(N)O >> CC/C([SiH2]O)=C(\CN)C(N)=O  35.0 ± 0.8  -29.0 ± 0.8
CC/C([SiH2]O)=C1\CNC1(N)O >> CC[C@@H]([SiH2]O)[C@@]1(C(N)=O)CN1  65.6 ± 0.8  -16.4 ± 0.8
CC/C([SiH2]O)=C1\CNC1(N)O >> CC[C@@H]([SiH2]O)[C@]12CN[C@@]1(O)N2  80.7 ± 0.8  24.3 ± 0.8
BC(F)CC.N#CF >> C#N.CCC(F)BF  32.3 ± 0.6  -69.8 ± 0.6
BC(F)CC.N#CF >> B=CCC.N=C(F)F  49.1 ± 0.6  -0.8 ± 0.6
NOC1CCC(=O)S1 >> O=C1CCC(S)ON1  35.7 ± 0.6  2.0 ± 0.6
NOC1CCC(=O)S1 >> NOC(=S)CCC=O  69.2 ± 0.6  16.2 ± 0.6
NOC1CCC(=O)S1 >> NOC(S)CC=C=O  71.1 ± 0.6  31.5 ± 0.6